Calculated reaction energies (gas phase, no zero-point energy; products apart; from a machine-learned potential, ±0.02 eV)

reaction, reaction energy (eV)
C=C/C(C)=N\OCS>>C=C/C(C)=N\O.C=S,0.86
C=C/C(C)=N\OCS>>C=CC(C)N=O.C=S,1.76